[R]CC(=O)OC(C)=O with hydrogen bromide (addition): computed barriers for 6 substituents R (gas phase, electronic energies; relative to separate molecules; lowest routes found; from a machine-learned potential, ±0.8 kcal/mol)

R = methoxy: Br.COCC(=O)OC(C)=O → COCC(O)(Br)OC(C)=O

barrier, reaction energy (kcal/mol)
- bromo  22  -8
- dimethylphosphino  22  -6
- chloromethyl  24  -7
- nitro  24  -7
- 2-furyl  25  -6
- methoxy  26  -6